Calculated relative energies of isomers, kcal/mol (gas phase, no zero-point energy; best shapes found; machine-learned potential)

| isomer | energy |
|---|---|
| CC(=O)/C=C\O | 0.0 |
| C/C(O)=C/C=O | 0.2 ± 0.2 |
| C=C(O)/C=C\O | 17.2 ± 0.2 |
| CC1=CC(O)O1 | 32.3 ± 0.2 |
| CC(O)=C=CO | 36.4 ± 0.2 |
| O=C1CC1CO | 41.5 ± 0.2 |

| isomer | energy |
|---|---|
| C=C(C)CC(O)(C#N)c1ccccc1 | 0.0 |
| CC/C=C/C(O)(C#N)c1ccccc1 | 1.9 ± 1.0 |
| N#CC(O)(CC1CC1)c1ccccc1 | 6.9 ± 1.0 |

| isomer | energy |
|---|---|
| CC(=O)OC/C(O)=C/C=C/C#N | 0.0 |
| CC(=O)OCC(=O)/C=C/CC#N | 1.1 ± 0.8 |
| CC(=O)O/C=C(O)/C=C/CC#N | 5.5 ± 0.8 |
| C=C1OCC(O)(/C=C/CC#N)O1 | 22.7 ± 0.8 |
| CC(=O)OCC(O)=C=CCC#N | 25.1 ± 0.8 |
| C=C(O)OCC(=O)/C=C/CC#N | 29.3 ± 0.8 |
| CC(=O)OCC(=O)C1=CC[C]N1 | 33.2 ± 0.9 |

| isomer | energy |
|---|---|
| NC(=O)NC=O | 0.0 |
| NC(=O)/C=[NH+]/[O-] | 61.9 ± 0.4 |
| NC(=O)C1NO1 | 73.3 ± 0.4 |
| N=C(O)C1NO1 | 86.6 ± 0.4 |
| N/C(O)=C1/NO1 | 113.3 ± 0.4 |
| N[C@@]1(O)[C@@H]2ON21 | 114.9 ± 0.4 |

| isomer | energy |
|---|---|
| CC#C/C=C/C(C)=O | 0.0 |
| C=C=C=CCC(C)=O | 14.9 ± 0.3 |
| CC#CC=C=C(C)O | 27.4 ± 0.3 |
| CC=C=CC1CC1=O | 31.0 ± 0.3 |

| isomer | energy |
|---|---|
| CCNCC(C)=O | 0.0 |
| C=C(O)CNCC | 9.7 ± 0.5 |
| CCN/C=C(\C)O | 11.3 ± 0.5 |